Computed reactions, easiest found (gas phase, no zero-point energy; reactants and products apart; closed-shell steps only; machine-learned potential)

From COCC(=O)OCCl
- C=C(O)OCCl.C=O: reaction energy 122 ± 2 kJ/mol; barrier 291 ± 2 kJ/mol
- COC=C=O.OCCl: reaction energy 186 ± 2 kJ/mol; barrier 321 ± 2 kJ/mol
- ClCOC1COCO1: reaction energy 25 ± 2 kJ/mol; barrier 340 ± 2 kJ/mol
- C.O=CC(=O)OCCl: reaction energy 16 ± 2 kJ/mol; barrier 375 ± 9 kJ/mol
- COC[C]O.O=CCl: reaction energy 287 ± 2 kJ/mol; barrier 405 ± 2 kJ/mol

From CSN(C)C(N)O
- CSN(C)C=O.N: reaction energy -12 ± 2 kJ/mol; barrier 163 ± 2 kJ/mol
- CNSC.NC=O: reaction energy 12 ± 2 kJ/mol; barrier 175 ± 2 kJ/mol
- C=S.CNC(N)O: reaction energy 81 ± 2 kJ/mol; barrier 225 ± 2 kJ/mol

From C=CS/C=C\S
- C[C@@H]1S[C@@H]1C=S: reaction energy -32 ± 2 kJ/mol; barrier 125 ± 2 kJ/mol
- C=C.S=CC=S: reaction energy 96 ± 2 kJ/mol; barrier 190 ± 9 kJ/mol
- S=CC1CCS1: reaction energy -14 ± 2 kJ/mol; barrier 209 ± 9 kJ/mol
- C#C.S=CCS: reaction energy 160 ± 2 kJ/mol; barrier 267 ± 2 kJ/mol

From C=c1oc(Br)cc1=C=O
- O=C1CC2=C1C=C(Br)O2: reaction energy 28 ± 3 kJ/mol; barrier 132 ± 3 kJ/mol

From F[C]C1=CC1.NCCCl
- N[C@@H](CCl)[C@@H](F)C1=CC1: reaction energy -339 ± 3 kJ/mol; barrier 87 ± 3 kJ/mol
- Cl.NC/C=C(\F)C1=CC1: reaction energy -263 ± 3 kJ/mol; barrier 95 ± 3 kJ/mol

From CC(=S)/C(CCF)=N/P
- C=C1SC1(CCF)NP: reaction energy 45 ± 3 kJ/mol; barrier 177 ± 3 kJ/mol
- C/C(S)=C(/CCF)N=P: reaction energy 18 ± 3 kJ/mol; barrier 204 ± 3 kJ/mol
- C=C/C(=N\P)C(C)=S.F: reaction energy 62 ± 3 kJ/mol; barrier 270 ± 3 kJ/mol

From CCC(=C/N)/C=C(/N)OC
- CC/C(=C/N)C(C)C(N)=O: reaction energy -151 ± 3 kJ/mol; barrier 194 ± 9 kJ/mol
- CC/C(=C/N)CC(=N)OC: reaction energy -55 ± 3 kJ/mol; barrier 238 ± 3 kJ/mol

From CSC(C)C(C)(C)ON
- C=C(C)C(C)SC.[NH3+][O-]: reaction energy 185 ± 3 kJ/mol; barrier 214 ± 3 kJ/mol
- CSC(C)(C)C(C)=O.N: reaction energy -155 ± 3 kJ/mol; barrier 267 ± 9 kJ/mol
- CSCCC(C)(C)ON: reaction energy 3 ± 3 kJ/mol; barrier 407 ± 3 kJ/mol

From C=NNC(O)N=C
- N=NCC/N=C/O: reaction energy -38 ± 2 kJ/mol; barrier 122 ± 2 kJ/mol
- C=NC=O.C=[NH+][NH-]: reaction energy 137 ± 2 kJ/mol; barrier 165 ± 2 kJ/mol
- C=NC=O.CN=N: reaction energy 59 ± 2 kJ/mol; barrier 169 ± 2 kJ/mol
- C=N.C=NNC=O: reaction energy 9 ± 2 kJ/mol; barrier 182 ± 2 kJ/mol
- C=N/C=N/N=C.O: reaction energy 43 ± 2 kJ/mol; barrier 227 ± 2 kJ/mol

From CCC(N)(O)/C(O)=N/C
- CCC(=O)/C(O)=N/C.N: reaction energy 49 ± 3 kJ/mol; barrier 184 ± 3 kJ/mol
- CCC(=N)/C(O)=N/C.O: reaction energy 27 ± 3 kJ/mol; barrier 249 ± 3 kJ/mol
- C/C=C(N)/C(O)=N/C.O: reaction energy 49 ± 3 kJ/mol; barrier 252 ± 3 kJ/mol
- CC[C@@]1(O)N[C@@]1(O)NC: reaction energy 93 ± 3 kJ/mol; barrier 253 ± 3 kJ/mol
- C/N=C\O.CCC(N)=O: reaction energy 13 ± 3 kJ/mol; barrier 292 ± 3 kJ/mol

From CC[C@@H](OC)[C@@H]1O[C@H]2C[C@@H]12
- CCC(/C=C/CC=O)OC: reaction energy -132 ± 2 kJ/mol; barrier 155 ± 9 kJ/mol

From C/N=N\C(=O)Cl.CNC(C)C#N
- C=NN(C(=N)C(C)NC)C(=O)Cl: reaction energy -72 ± 4 kJ/mol; barrier 153 ± 4 kJ/mol